Computed reactions, easiest found (gas phase, no zero-point energy; reactants and products apart; closed-shell steps only; from a machine-learned potential)

{"reactant": "C/C=N\\CC/C=C\\N", "reactions_kcal_mol": [{"product": "C=C[C@H](N)[C@@H](C)N=C", "barrier": 39.4, "reaction_energy": 6.0, "error": 0.6, "type": "[3,3] sigmatropic shift"}]}
{"reactant": "O=C=C/C=C/CC(=O)O", "reactions_kcal_mol": [{"product": "O=C=CC1CCC(=O)O1", "barrier": 57.9, "reaction_energy": -5.2, "error": 0.4}, {"product": "O=C(O)/C=C\\C1C=C1O", "barrier": 71.4, "reaction_energy": 39.3, "error": 0.4}, {"product": "C/C=C/C=C=O.O=C=O", "barrier": 75.1, "reaction_energy": -5.9, "error": 0.4, "type": "loss of carbon dioxide"}, {"product": "O=C=C[C@H]1C=C[C@@H](O)O1", "barrier": 75.2, "reaction_energy": 21.1, "error": 0.4}, {"product": "O=C=C/C=C/C=C(O)O", "barrier": 75.2, "reaction_energy": 20.4, "error": 0.4, "type": "[1,3] hydrogen shift"}, {"product": "C=C/C=C\\C(=O)O[C]O", "barrier": 79.7, "reaction_energy": 45.5, "error": 0.4, "type": "[2,5] sigmatropic shift"}, {"product": "O=C=C[C@H]1C=C[C@H](O)O1", "barrier": 80.7, "reaction_energy": 21.5, "error": 0.4}]}
{"reactant": "O=C(F)/N=N\\N1CC1", "reactions_kcal_mol": [{"product": "N#N.O=C(F)N1CC1", "barrier": 20.6, "reaction_energy": -73.7, "error": 0.6, "type": "loss of nitrogen"}, {"product": "O=C=N/N=N/CCF", "barrier": 66.9, "reaction_energy": -18.8, "error": 0.6}]}
{"reactant": "C[C@H]1CO[C@](C)(O)C1", "reactions_kcal_mol": [{"product": "CC(=O)CC(C)CO", "barrier": 41.0, "reaction_energy": 4.2, "error": 0.3}, {"product": "CC1=CC(C)CO1.O", "barrier": 62.7, "reaction_energy": 18.0, "error": 0.3, "type": "loss of water"}, {"product": "C=C1CC(C)CO1.O", "barrier": 63.5, "reaction_energy": 19.7, "error": 0.3, "type": "loss of water"}, {"product": "C=C(O)CC(C)CO", "barrier": 66.4, "reaction_energy": 16.7, "error": 0.3}, {"product": "C/C(O)=C/C(C)CO", "barrier": 81.9, "reaction_energy": 14.2, "error": 0.3}, {"product": "C=C(C)CC(C)(O)O", "barrier": 87.5, "reaction_energy": 6.3, "error": 0.3}]}
{"reactant": "C[C@H](CO)[Si@@H](C)C=O", "reactions_kcal_mol": [{"product": "C[C@@H]1CO[C@H](O)[Si@@H]1C", "barrier": 38.8, "reaction_energy": -7.1, "error": 0.6}, {"product": "C=CC.C[SiH](O)C=O", "barrier": 41.9, "reaction_energy": -12.7, "error": 0.6, "type": "loss of propene"}, {"product": "CC(CO)/[Si](C)=C\\O", "barrier": 66.6, "reaction_energy": 28.4, "error": 0.6, "type": "[1,3] hydrogen shift"}, {"product": "C=C(C)[SiH](C)C=O.O", "barrier": 67.3, "reaction_energy": 10.6, "error": 0.6, "type": "loss of water"}, {"product": "C=O.CC[SiH](C)C=O", "barrier": 89.1, "reaction_energy": 19.6, "error": 0.6, "type": "loss of formaldehyde"}]}
{"reactant": "CP(C)OC=N.OC/C=C1\\BN1", "reactions_kcal_mol": [{"product": "CP(C)O[C@H](N)[C@@]1(/C=C/O)BN1", "barrier": 42.3, "reaction_energy": -21.2, "error": 0.8, "type": "addition"}]}
{"reactant": "C1C2[SiH2]N12.ON1COCS1", "reactions_kcal_mol": [{"product": "ON1COCSC2CN2[SiH2]1", "barrier": 16.2, "reaction_energy": -69.6, "error": 0.7}, {"product": "C=C[N-][SiH2][S+]1COCN1O", "barrier": 33.9, "reaction_energy": -25.6, "error": 0.8}]}
{"reactant": "C#CC(N)=C=N.O=CC1=CC1=O", "reactions_kcal_mol": [{"product": "C#CC(=[NH2+])/C([NH-])=C\\C(=C=O)C=O", "barrier": 9.8, "reaction_energy": -47.0, "error": 2.2}, {"product": "N=CC(N)=C=CC(=O)C1=CC1=O", "barrier": 30.4, "reaction_energy": -51.5, "error": 1.0, "type": "addition"}]}